Calculated barriers (gas phase, no zero-point energy; closed-shell steps only; from a machine-learned potential, ±0.7 kcal/mol)

reaction, barrier (kcal/mol)
C=C[C@@H]1CO[C@@H](N=[N+]=[N-])C1 >> C=CC1CN=COC1.N#N  38
C=C[C@@H]1CO[C@@H](N=[N+]=[N-])C1 >> C=CC1C=COC1.[N-]=[N+]=N  41
C=C[C@@H]1CO[C@@H](N=[N+]=[N-])C1 >> C=CC1CO/C(=N\N=N)C1  60
C=C[C@@H]1CO[C@@H](N=[N+]=[N-])C1 >> C=CC(CC=O)CN=[N+]=[N-]  72
[N-]=[N+]=N[C@@H]1C[C@@H](Br)CO1 >> BrC1CN=COC1.N#N  36
[N-]=[N+]=N[C@@H]1C[C@@H](Br)CO1 >> BrC1C=COC1.[N-]=[N+]=N  41
[N-]=[N+]=N[C@@H]1C[C@@H](Br)CO1 >> N=N/N=C1/CC(Br)CO1  61
[N-]=[N+]=N[C@@H]1C[C@@H](Br)CO1 >> BrC1C/C=N/N=N\OC1  65
COP(=O)(OC)O[C@@H]1C[C@@H](CN)CO1 >> C=C1COC(OP(=O)(OC)OC)C1.N  75